Lowest calculated barriers found (gas phase, electronic energies; relative to separate molecules; products apart, ions in contact; closed-shell steps only)

From CCOC(F)(F)S
- CCOC(F)=S.F: barrier 168 ± 2 kJ/mol, ΔE = 19 ± 2 kJ/mol  (loss of hydrogen fluoride)
- CCO.FC(F)=S: barrier 174 ± 2 kJ/mol, ΔE = 88 ± 2 kJ/mol  (loss of ethanol)
- C=C.OC(F)(F)S: barrier 276 ± 2 kJ/mol, ΔE = 75 ± 2 kJ/mol  (loss of ethylene)
- CCS.O=C(F)F: barrier 281 ± 2 kJ/mol, ΔE = -9 ± 2 kJ/mol
- C[C@@H]1O[C@@]1(F)S.F: barrier 314 ± 2 kJ/mol, ΔE = 101 ± 2 kJ/mol  (loss of hydrogen fluoride)

From CB1C/C1=C(\C)C=O
- C=C1B(C)OC=C1C: barrier 62 ± 3 kJ/mol, ΔE = -270 ± 2 kJ/mol  ([1,5] shift of a group)
- C=BC/C=C(\C)C=O: barrier 204 ± 2 kJ/mol, ΔE = 7 ± 2 kJ/mol
- C=B/C(C)=C(/C)C=O: barrier 211 ± 3 kJ/mol, ΔE = 0 ± 2 kJ/mol

From C[Si](C)(C)CP(C)(C)=O
- C=P(C)(C)O[Si](C)(C)C: barrier 118 ± 3 kJ/mol, ΔE = 46 ± 3 kJ/mol  ([1,3] shift of a group)
- C[Si](C)(C)C=P(C)(C)O: barrier 225 ± 3 kJ/mol, ΔE = 127 ± 3 kJ/mol  ([1,3] hydrogen shift)
- C=P(C)(O)C[Si](C)(C)C: barrier 247 ± 3 kJ/mol, ΔE = 157 ± 3 kJ/mol  ([1,3] hydrogen shift)
- C.C/[P+]([O-])=C/[Si](C)(C)C: barrier 382 ± 3 kJ/mol, ΔE = 162 ± 3 kJ/mol  (loss of methane)
- C=[P+](C)[O-].C[Si](C)(C)C: barrier 397 ± 3 kJ/mol, ΔE = 200 ± 3 kJ/mol
- C.C=[Si](C)CP(C)(C)=O: barrier 398 ± 3 kJ/mol, ΔE = 215 ± 3 kJ/mol  (loss of methane)

From NC1(Br)CCC(O)=N1
- NC1=[N+]=C(O)CC1.[Br-]: barrier 31 ± 2 kJ/mol, ΔE = -4 ± 3 kJ/mol  (dissociation)
- NC1(Br)CCC(=O)N1: barrier 186 ± 2 kJ/mol, ΔE = -42 ± 2 kJ/mol  ([1,3] hydrogen shift)
- N[C@@H]1N=C(O)C[C@@H]1Br: barrier 224 ± 3 kJ/mol, ΔE = 27 ± 2 kJ/mol
- N.OC1=CCC(Br)=N1: barrier 237 ± 2 kJ/mol, ΔE = 134 ± 2 kJ/mol  (loss of ammonia)

From C=C(C)C1(OC)CC1
- C=O.CC(C)=C1CC1: barrier 236 ± 1 kJ/mol, ΔE = 82 ± 1 kJ/mol  (loss of formaldehyde)
- C=C(C)/C(=C\C)OC: barrier 270 ± 1 kJ/mol, ΔE = -42 ± 1 kJ/mol
- CC1CCOC12CC2: barrier 430 ± 2 kJ/mol, ΔE = -67 ± 1 kJ/mol

From CCC1(NO)OCC1=O
- CCC(=N)OCC(=O)O: barrier 206 ± 3 kJ/mol, ΔE = -272 ± 3 kJ/mol
- CC/C(=N/O)C(=O)CO: barrier 221 ± 3 kJ/mol, ΔE = -67 ± 3 kJ/mol
- C/C=C1\OCC1=O.NO: barrier 287 ± 9 kJ/mol, ΔE = 96 ± 3 kJ/mol
- CCC1(OC)NOC1=O: barrier 304 ± 3 kJ/mol, ΔE = -42 ± 3 kJ/mol
- CCC(=O)NO.[C]1CO1: barrier 322 ± 3 kJ/mol, ΔE = 232 ± 3 kJ/mol

From C=C(O)CN=O.FCC1C[SiH2]1
- C=C(CN=O)O[Si@@H]1C[C@H]1CF.[H][H]: barrier 173 ± 3 kJ/mol, ΔE = -55 ± 3 kJ/mol

From CC/C(=C/CN)NCN
- C=N.CCC(=N)CCN: barrier 196 ± 3 kJ/mol, ΔE = 71 ± 3 kJ/mol
- C=N.CC/C(N)=C/CN: barrier 257 ± 3 kJ/mol, ΔE = 73 ± 3 kJ/mol